Calculated reactions and barriers (gas phase, no zero-point energy; closed-shell steps only; machine-learned potential)

C[C:1]([SiH2]Cc1c[cH:4]nc[cH:3]1)=[CH2:2]>>C[C@@:1]12[SiH2]CC3=C[C@@H:4]1N=C[C@H:3]3[CH2:2]2
formed C1–C4, C2–C3
barrier 268 ± 3 kJ/mol   ΔE = 181 ± 3 kJ/mol

c1c[c:3](C[SiH2]C([CH3:1])=[CH2:2])[cH:4]cn1>>C1=C[C@H:3]2C[SiH2]C(=[CH2:1])[CH2:2][C@@H:4]2C=N1
broken C1–H5; formed C2–C4, C3–H5
barrier 275 ± 3 kJ/mol   ΔE = 73 ± 3 kJ/mol

c1cc(C[SiH2]C([CH3:1])=[CH2:2])[cH:4][cH:3]n1>>C1=N[CH:3]2[CH2:2]C(=[CH2:1])[SiH2]CC(=C1)[CH2:4]2
broken C1–H5; formed C2–C3, C4–H5
barrier 282 ± 9 kJ/mol   ΔE = 73 ± 3 kJ/mol

C=C(C)[SiH2]Cc1[cH:1]cnc[cH:2]1>>C=C(C)[SiH2]CC1=[C:1]=CN=C[CH2:2]1
broken C1–H3; formed C2–H3
barrier 470 ± 3 kJ/mol   ΔE = 314 ± 3 kJ/mol